Calculated reactions (gas phase, no zero-point energy; relative to separate molecules; products apart, ions in contact; closed-shell steps only; from a machine-learned potential)

C=C(OC)[CH:3]=[CH2:4].FC(F)[c:2]1cc[cH:1]cc1>>C=C(OC)[C@H:3]1[C@H:1]2C=C[C@:2](C(F)F)(C=C2)[CH2:4]1
formed C1–C3, C2–C4
barrier 33.9 ± 1.1 kcal/mol, reaction energy 2.7 ± 1.1 kcal/mol

COC(C=[CH2:3])=[CH2:2].FC(F)c1cc[cH:1]cc1>>CO/C(=C\[CH2:3][c:1]1ccc(C(F)F)cc1)[CH3:2]
broken C1–H4; formed C1–C3, H4–C2
barrier 72.7 ± 1.1 kcal/mol, reaction energy -21.4 ± 1.1 kcal/mol

C=C[C:4](OC)=[CH2:3].FC(F)c1cc[cH:2]c[cH:1]1>>C=C[C@H:4](OC)[CH2:3][C@H:2]1C=CC(C(F)F)=[C:1]=C1
broken C1–H5; formed C2–C3, H5–C4
barrier 113.2 ± 2.3 kcal/mol, reaction energy 58.9 ± 1.1 kcal/mol

* * *

C=C/C(N[PH2:2])=[CH:1]\C(=O)O>>C=C[C-]([NH+]=[PH:2])[CH2:1]C(=O)O
broken P2–H3; formed C1–H3
barrier 36.9 ± 0.6 kcal/mol, reaction energy 14.2 ± 0.7 kcal/mol

C=C/C(NP)=[CH:1]\[C:2](=O)[OH:3]>>C=CC(NP)=[CH2:1].O=[C:2]=[O:3]
broken C1–C2, O3–H4; formed C1–H4
barrier 58.8 ± 0.6 kcal/mol, reaction energy -1.2 ± 0.6 kcal/mol

* * *

C[Si](C)(C)/[CH:1]=[CH:2]/[Cl:3]>>C[Si](C)(C)[C:1]#[CH:2].[ClH:3]
broken C1–H4, C2–Cl3; formed Cl3–H4
barrier 65.4 ± 0.5 kcal/mol, reaction energy 23.1 ± 0.5 kcal/mol

C[Si](C)([CH3:1])/[CH:2]=[CH:3]/Cl>>C[Si]1(C)[CH2:1][CH:2]1[CH2:3]Cl
broken C1–H4; formed C1–C2, C3–H4
barrier 81.7 ± 2.1 kcal/mol, reaction energy 19.3 ± 0.5 kcal/mol

C[Si:2](C)(/[CH:1]=C/Cl)[CH3:3]>>C[Si:2](C)=[CH2:3].ClC=[CH2:1]
broken C1–Si2, C3–H4; formed C1–H4
barrier 90.2 ± 0.6 kcal/mol, reaction energy 55.9 ± 0.5 kcal/mol

C[Si:2](C)(/C=[CH:1]/Cl)[CH3:3]>>C[Si:2]1(C)C=[C:1]1Cl.[CH4:3]
broken C1–H4, Si2–C3; formed C1–Si2, C3–H4
barrier 92.9 ± 0.6 kcal/mol, reaction energy 42.4 ± 0.5 kcal/mol

C[Si:1](/C=C/Cl)([CH3:2])[CH3:3]>>C[Si:1](/C=C/Cl)=[CH2:3].[CH4:2]
broken Si1–C2, C3–H4; formed C2–H4
barrier 94.6 ± 0.5 kcal/mol, reaction energy 52.4 ± 0.5 kcal/mol

C[Si:3](C)(C)/[CH:1]=[CH:2]/Cl>>C[SiH:3](C)C.Cl[C:2]#[CH:1]
broken C1–Si3, C2–H4; formed Si3–H4
barrier 97.5 ± 0.5 kcal/mol, reaction energy 55.2 ± 0.5 kcal/mol

* * *

C[C:1](/N=C\C(=O)[NH2:3])=[O:2]>>C[C:1]1([OH:2])N=CC(=O)[NH:3]1
broken N3–H4; formed C1–N3, O2–H4
barrier 44.0 ± 0.6 kcal/mol, reaction energy -3.4 ± 0.6 kcal/mol

C[C:1](/N=C\C([NH2:3])=[O:4])=[O:2]>>C[C:1]1([OH:2])N=CC(=[NH:3])[O:4]1
broken N3–H5; formed C1–O4, O2–H5
barrier 49.1 ± 0.6 kcal/mol, reaction energy 7.0 ± 0.6 kcal/mol

CC(=O)/N=[CH:1]\[C:2](=O)[NH2:3]>>CC(=O)N=[CH2:1].O=[C:2]=[NH:3]
broken C1–C2, N3–H4; formed C1–H4
barrier 86.5 ± 0.6 kcal/mol, reaction energy 17.6 ± 0.6 kcal/mol

* * *

CP[CH:3]1C(C)=[CH:4]1.C[C:1](C)=[C:2]=CCl>>CP[C:3]1=C(C)[CH:4]1[C:1](C)(C)/[CH:2]=C\Cl
broken C3–H5; formed C1–C4, C2–H5
barrier 25.0 ± 0.8 kcal/mol, reaction energy -40.6 ± 0.8 kcal/mol

* * *

S=[C:3](N=[S:4])[CH2:2]C([C@H]1C[C@@H]1S)=[CH2:1]>>S=[C:3]=N[S:4][CH2:1]C([C@H]1C[C@@H]1S)=[CH2:2]
broken C2–C3; formed C1–S4
barrier 7.2 ± 2.1 kcal/mol, reaction energy -29.1 ± 2.1 kcal/mol

C=C(CC(N=[S:2])=[S:1])[C@H:3]1C[C@@H]1S>>C=C1C/C(=N/[SH:2])[S:1][C@@:3]12C[C@@H]2S
broken C3–H4; formed S1–C3, S2–H4
barrier 59.6 ± 2.2 kcal/mol, reaction energy -34.5 ± 2.1 kcal/mol

* * *

NC(N)[C:1]1=[N:2][O:3][C:4]1=S>>NC(N)[C:1]#[N:2].S=[C:4]=[O:3]
broken C1–C4, N2–O3
barrier 11.4 ± 0.6 kcal/mol, reaction energy -69.9 ± 0.6 kcal/mol

NC(N)C1=N[O:1][C:2]1=[S:3]>>NC(N)c1n[o:1][s+:3][c-:2]1
broken O1–C2; formed O1–S3
barrier 22.2 ± 0.6 kcal/mol, reaction energy 6.4 ± 0.6 kcal/mol

N[CH:1](N)C1=[N:2][O:3]C1=[S:4]>>N[C:1]1(N)C(=[NH:2])C(=[O:3])[S:4]1
broken C1–H5, N2–O3; formed C1–S4, N2–H5
barrier 40.3 ± 0.6 kcal/mol, reaction energy -59.3 ± 0.6 kcal/mol

* * *

NCN(NCO)[Si@@H](O)[C@@H]([NH2:1])[SH:2]>>NCN(NCO)[Si@@H](O)[C@@H]([NH3+:1])[S-:2]
broken S2–H3; formed N1–H3
barrier 29.5 ± 0.8 kcal/mol, reaction energy 11.2 ± 0.8 kcal/mol

NCN(NCO)[Si@@H](O)[C@@H:1](N)[SH:2]>>NCN(NCO)[SiH](O)[CH:1]=[NH2+].[SH-:2]
broken C1–S2
barrier 34.6 ± 0.8 kcal/mol, reaction energy 24.1 ± 0.8 kcal/mol

NCN([Si@@H](O)[C@@H](N)S)[NH:1][CH2:2][OH:3]>>NCN([Si@@H](O)[C@@H](N)S)[N:1]=[CH2:2].[OH2:3]
broken N1–H4, C2–O3; formed O3–H4
barrier 66.8 ± 0.8 kcal/mol, reaction energy 8.9 ± 0.8 kcal/mol

NCN([Si@@H](O)[C@@H](N)S)[NH:1][CH2:2][OH:3]>>NCN([Si@@H](O)[C@@H](N)S)[NH2:1].[CH2:2]=[O:3]
broken N1–C2, O3–H4; formed N1–H4
barrier 82.9 ± 0.8 kcal/mol, reaction energy 22.9 ± 0.8 kcal/mol